Lowest calculated barriers found (electronic energies, gas phase; reactants and products apart)

reaction, reaction energy, barrier (kcal/mol)
FCC1CO1.O >> OCC(O)CF  -27.6 ± 0.4  48.8 ± 0.4
NCC1CO1.O >> NCC(O)CO  -27.0 ± 0.4  49.9 ± 0.4
CC1CO1.O >> CC(O)CO  -25.4 ± 0.2  47.9 ± 0.3
ClCC1CO1.O >> OCC(O)CCl  -26.9 ± 0.4  48.2 ± 0.4
ClCC1CO1.O >> Cl.OCC1CO1  4.8 ± 0.4  57.7 ± 0.4